Computed reactions, easiest found (electronic energies, gas phase; relative to separate molecules; machine-learned potential)

C=CC=C.CCCBr
1. C/C=C\CC(Br)CC; energy change -23 ± 1 kcal/mol; activation energy 52 ± 2 kcal/mol  (addition)
2. C=C[C@H](C)[C@@H](C)CBr; energy change -21 ± 1 kcal/mol; activation energy 53 ± 2 kcal/mol  (addition)
3. C=CCCC(Br)CC; energy change -23 ± 1 kcal/mol; activation energy 85 ± 1 kcal/mol  (addition)